Calculated start, saddle point and product (gas phase, electronic energies; ±0.7 kcal/mol)

C=C(S)[C@H](C)[C@@H](C)Br → Br.C=CC(C)C(=C)S (loss of hydrogen bromide)

Start (Å)
C 1.885 1.909 0.419
C 1.325 0.876 -0.213
S 1.871 0.506 -1.860
C 0.182 0.087 0.377
C 0.586 -1.376 0.600
C -1.089 0.165 -0.469
C -2.254 -0.623 0.093
Br -1.641 2.039 -0.640
H 2.718 2.448 -0.008
H 1.494 2.242 1.371
H 1.979 -0.819 -1.716
H -0.036 0.536 1.349
H 1.552 -1.426 1.098
H 0.657 -1.916 -0.345
H -0.143 -1.891 1.221
H -0.871 -0.131 -1.492
H -3.150 -0.450 -0.497
H -2.458 -0.332 1.124
H -2.029 -1.689 0.070

Saddle point (Å), 53.8 kcal/mol above the start
C 1.782 1.802 0.376
C 1.293 0.753 -0.286
S 1.741 0.513 -1.984
C 0.251 -0.152 0.320
C 0.714 -1.627 0.356
C -1.049 -0.125 -0.392
C -2.248 -0.529 0.207
Br -1.827 2.537 0.281
H 2.532 2.442 -0.063
H 1.400 2.055 1.355
H 2.162 -0.755 -1.883
H 0.073 0.168 1.350
H 1.688 -1.676 0.838
H 0.798 -2.044 -0.646
H 0.009 -2.234 0.919
H -1.052 0.196 -1.428
H -3.071 -0.804 -0.440
H -2.428 0.661 0.439
H -2.193 -1.024 1.168

Product (Å), +19.8 kcal/mol from the start
C 1.465 1.710 0.443
C 1.168 0.609 -0.251
S 1.720 0.507 -1.934
C 0.273 -0.479 0.300
C 0.927 -1.863 0.253
C -1.048 -0.508 -0.416
C -2.228 -0.416 0.198
Br -2.029 3.303 0.656
H 2.107 2.477 0.035
H 1.048 1.866 1.429
H 2.132 -0.766 -1.904
H 0.089 -0.223 1.347
H 1.924 -1.840 0.690
H 1.003 -2.230 -0.771
H 0.317 -2.573 0.809
H -1.006 -0.630 -1.492
H -3.155 -0.465 -0.356
H -1.837 1.977 0.177
H -2.296 -0.299 1.272

Changing bonds at start, saddle and product (Å; atoms numbered as listed): C6–Br8 1.96, 2.85, 4.08; C7–H18 1.09, 1.23, 2.42; Br8–H18 3.07, 1.98, 1.42


CSC1=C(N=O)COCC1 → CO/N=C1/COCCC1=S ([1,5] shift of a group)

Start (Å)
C -1.530 -1.534 2.073
S -0.611 0.009 2.080
C -0.010 0.242 0.471
C 0.354 -0.672 -0.465
N 0.613 -2.056 -0.298
O 0.716 -2.459 0.854
C 0.645 -0.269 -1.891
O 0.296 1.064 -2.174
C 0.809 1.925 -1.177
C 0.049 1.708 0.116
H -0.890 -2.388 2.266
H -2.270 -1.423 2.862
H -2.033 -1.652 1.116
H 0.072 -0.903 -2.564
H 1.709 -0.433 -2.104
H 1.880 1.737 -1.034
H 0.680 2.942 -1.539
H 0.517 2.257 0.939
H -0.969 2.087 0.019

Saddle point (Å), 52.9 kcal/mol above the start
C -1.471 -1.946 1.900
S 0.045 -0.078 2.188
C 0.195 0.315 0.576
C 0.445 -0.633 -0.438
N 0.330 -1.958 -0.343
O 0.062 -2.514 0.782
C 0.805 -0.169 -1.833
O 0.270 1.098 -2.142
C 0.676 2.046 -1.176
C 0.008 1.756 0.156
H -1.136 -2.648 2.645
H -2.016 -1.093 2.293
H -1.969 -2.381 1.045
H 0.417 -0.875 -2.560
H 1.899 -0.138 -1.927
H 1.767 2.027 -1.071
H 0.383 3.025 -1.549
H 0.383 2.412 0.940
H -1.066 1.937 0.063

Product (Å), -7.5 kcal/mol from the start
C -1.649 -2.959 0.955
S 1.321 0.121 2.235
C 0.560 0.572 0.879
C 0.247 -0.353 -0.236
N -0.426 -1.442 -0.208
O -0.873 -1.773 1.057
C 0.734 0.111 -1.585
O 0.299 1.434 -1.838
C 0.798 2.323 -0.860
C 0.231 1.995 0.524
H -1.956 -3.193 1.970
H -2.523 -2.792 0.326
H -1.051 -3.773 0.549
H 0.326 -0.531 -2.360
H 1.829 0.072 -1.614
H 1.893 2.275 -0.834
H 0.499 3.324 -1.164
H 0.623 2.671 1.281
H -0.857 2.101 0.473

Bond lengths, start to saddle to product (Å; atoms in order): C1–S2 1.80, 2.42, 4.47; C1–O6 2.72, 1.98, 1.42


C#CN1CCC(C)(C)C1O → C=C=NCCC(C)(C)C=O

Start (Å)
C 0.123 -2.561 2.823
C 0.257 -1.866 1.844
N 0.374 -1.063 0.778
C 0.228 -1.615 -0.582
C -0.337 -0.441 -1.386
C -0.012 0.806 -0.549
C 1.452 1.205 -0.727
C -0.919 1.981 -0.869
C -0.212 0.263 0.866
O -1.595 0.230 1.159
H 0.082 -3.175 3.688
H -0.442 -2.475 -0.580
H 1.203 -1.939 -0.943
H 0.092 -0.381 -2.386
H -1.417 -0.539 -1.478
H 1.630 1.510 -1.757
H 2.125 0.380 -0.490
H 1.705 2.044 -0.078
H -0.761 2.298 -1.901
H -1.965 1.717 -0.740
H -0.699 2.830 -0.221
H 0.319 0.837 1.628
H -1.704 -0.276 1.971

Saddle point (Å), 31.7 kcal/mol above the start
C -0.915 -2.095 2.437
C 0.059 -1.955 1.639
N 0.733 -1.263 0.812
C 0.639 -1.590 -0.626
C -0.265 -0.525 -1.226
C 0.020 0.778 -0.475
C 1.435 1.280 -0.749
C -1.003 1.848 -0.841
C -0.104 0.431 1.006
O -1.279 0.257 1.499
H -1.185 -2.642 3.315
H 0.243 -2.595 -0.765
H 1.641 -1.551 -1.050
H -0.102 -0.408 -2.299
H -1.309 -0.797 -1.065
H 1.576 1.448 -1.816
H 2.190 0.575 -0.405
H 1.606 2.227 -0.235
H -0.928 2.083 -1.903
H -2.010 1.504 -0.623
H -0.825 2.765 -0.278
H 0.657 0.863 1.665
H -1.346 -0.872 2.054

Product (Å), -5.2 kcal/mol from the start
C -0.549 -3.060 2.537
C -0.016 -2.231 1.672
N 0.502 -1.412 0.931
C 0.340 -1.478 -0.525
C -0.479 -0.291 -1.010
C -0.005 1.073 -0.490
C 1.500 1.263 -0.643
C -0.758 2.170 -1.249
C -0.396 1.216 0.976
O -1.523 1.055 1.379
H -0.003 -3.930 2.865
H -0.139 -2.412 -0.824
H 1.339 -1.450 -0.956
H -0.448 -0.281 -2.103
H -1.520 -0.419 -0.712
H 1.801 1.123 -1.682
H 2.056 0.564 -0.021
H 1.785 2.274 -0.348
H -0.491 2.140 -2.306
H -1.832 2.028 -1.150
H -0.507 3.158 -0.863
H 0.409 1.529 1.667
H -1.537 -2.864 2.925

Changing bonds at start, saddle and product (Å; atoms numbered as listed): N3–C9 1.45, 1.90, 2.78; O10–H23 0.96, 1.26, 4.21; C1–H23 3.05, 1.35, 1.08